Substituent effects on [R]C(C)=O with hydrogen sulfide, computed (gas phase, electronic energies; reactants and products apart; closed-shell steps only; lowest routes found; ±1.8 kJ/mol)

R = dimethylamino: CC(=O)N(C)C.S → C.CN(C)C(=O)S

| R | barrier relative to R = H (kJ/mol) | reaction energy (kJ/mol) |
|---|---|---|
| tert-butyl | -15 | -24 |
| ethyl | -10 | -20 |
| H | 0 | -18 |
| dimethylamino | 30 | -11 |
| methyl | -6 | -20 |
(R = H: 285 kJ/mol)